Hydrogen transfer between molecules, calculated (electronic energies, gas phase; relative to the pair in contact; products in contact; from a machine-learned potential, ±3 kJ/mol)

(barrier, reaction energy; kJ/mol)
C=CC(=O)CS(C)=O.C=C[O-] | C=C/C([O-])=C\S(C)=O.C=CO | 24 | -15
C=CC(=O)CSC.[C-]#N | C#N.C=C/C([O-])=C\SC | 56 | -14
C=CC(=O)CC(F)(F)F.C[O-] | CO.[CH-]=CC(=O)CC(F)(F)F | 86 | 70
C=CC(=O)CC(F)(F)F.C=C[O-] | C/C=C(\[O-])CC(F)(F)F.C=C=O | 88 | -8
C=CC(=O)Cc1cccs1.[C-]#N | C#N.C=C=C([O-])Cc1cccs1 | 112 | 105
C=CC(C)=O.[C-]#N | C#N.C=C=C(C)[O-] | 116 | 111